Calculated reaction energies (electronic energies, gas phase; products apart)

Start: N#COC(Cl)(C=N)CCO

| product | reaction energy (kJ/mol) | kind |
|---|---|---|
| N=C/C(Cl)=C\CO.N=C=O | -52 ± 3 | loss of isocyanic acid |
| N=C1N=CC(Cl)(CCO)O1 | -113 ± 3 |  |
| N=C=C(Cl)CCO.N=C=O | 0 ± 3 | loss of isocyanic acid |
| N=CC(Cl)(CCO)N=C=O | -116 ± 3 | [1,3] shift of a group |
| N#CO.N=C/C(Cl)=C/CO | 50 ± 3 |  |
| C=CC(Cl)(C=N)OC#N.O | 62 ± 3 | loss of water |
| N=C[C@]1(Cl)C[C@H](O)C(=N)O1 | -111 ± 3 |  |

* * *

Start: O=NCOC(=O)F

| product | reaction energy (kJ/mol) | kind |
|---|---|---|
| OC1(F)OC=NO1 | -75 ± 2 |  |
| O=C(F)[N+](=O)C[O-] | 190 ± 2 | [1,3] shift of a group |
| O=C(F)O/C=[NH+]/[O-] | 14 ± 2 | [1,2] hydrogen shift |
| O=C(F)O/C=N/O | -53 ± 2 | [1,3] hydrogen shift |
| O=C=O.O=NCF | -29 ± 2 | loss of carbon dioxide |

* * *

Start: O=C=C1CC(=C=S)C1=S

| product | reaction energy (kJ/mol) | kind |
|---|---|---|
| O=C=C(C#[S+])CC#C[S-] | 184 ± 9 | ring opening |
| C=C1C(=O)SC1=C=C=S | -29 ± 3 | [3,3] sigmatropic shift |
| C=C=C=O.S=C=C=C=S | 124 ± 3 | retro-[2+2] cycloaddition |
| [O-]C#CCC(=C=S)C#[S+] | 243 ± 9 | ring opening |
| O=C1C(=S)[C@]23C[C@]12C3=S | 175 ± 3 |  |

* * *

Start: CC#CN(COC)/N=C/C

| product | reaction energy (kJ/mol) | kind |
|---|---|---|
| CC#N.CC=C=NCOC | -106 ± 3 |  |
| C/C=N/N1[C]C(C)COC1 | -18 ± 3 |  |

* * *

Start: C=C(C)[C@H]1OC[C@H](N)O1

| product | reaction energy (kJ/mol) | kind |
|---|---|---|
| C=C(C)C(O)OCC=N | 38 ± 3 |  |
| C=C(C)C(OC)OC=N | 38 ± 3 |  |

* * *

Start: CC1OC=C1N=O

| product | reaction energy (kJ/mol) | kind |
|---|---|---|
| CC1ON=C1C=O | -102 ± 2 | [1,5] shift of a group |
| C/C=C(/C=O)N=O | -84 ± 9 | ring opening |